Reactions found by calculation (gas phase, no zero-point energy; relative to separate molecules; products apart, ions in contact; closed-shell steps only)

reactant: C/[C:1]([CH2:2][CH2:4]C)=[C:3]1/C=CC=[S+]1
product: C[C@@:1]1([CH2:4]C)[CH2:2][C@:3]12C=CC=[S+]2
bonds: broken C2–C4; formed C1–C4, C2–C3
reaction energy: +12.1 ± 0.7 kcal/mol
barrier: 53.1 ± 0.7 kcal/mol

reactant: C[CH2:4][CH2:3]/[C:2](=C1\C=CC=[S+]1)[CH3:1]
product: C[CH2:4][C:2](=C1C=CC=[S+]1)[CH2:3][CH3:1]
bonds: broken C1–C2, C3–C4; formed C1–C3, C2–C4
reaction energy: +0.9 ± 0.7 kcal/mol
barrier: 55.9 ± 0.7 kcal/mol

reactant: CCC/C(C)=[C:1]1\C=C[CH:2]=[S+]1
product: CCC[C+](C)[C@@:1]12C=C[C@H:2]1S2
bonds: formed C1–C2
reaction energy: +69.3 ± 0.7 kcal/mol
barrier: 75.1 ± 0.7 kcal/mol

reactant: C/[C:1]([CH2:2][CH2:4][CH3:5])=[C:3]1/C=CC=[S+]1
product: C[C:1](=[CH2:2])[CH2:4][c:3]1cccs1.[CH3+:5]
bonds: broken C1–C3, C2–C4, C4–C5; formed C1–C4, C3–C4
reaction energy: +87.4 ± 2.1 kcal/mol
barrier: 112.3 ± 2.2 kcal/mol

reactant: COCC1=C[CH:1]([NH2:2])[NH:3]C1
product: COC/C(=C/[CH:1]=[NH:2])C[NH2:3]
bonds: broken C1–N3, N2–H4; formed N3–H4
reaction energy: +8.4 ± 0.6 kcal/mol
barrier: 54.7 ± 0.6 kcal/mol

reactant: COCC1=C[CH:1]([NH2:2])[NH:3]C1
product: COCC1=C[CH:1]=[N:3]C1.[NH3:2]
bonds: broken C1–N2, N3–H4; formed N2–H4
reaction energy: +4.4 ± 0.6 kcal/mol
barrier: 55.3 ± 0.6 kcal/mol

reactant: COCC1=[CH:1][CH:2](N)[NH:3][CH2:4]1
product: COCC([CH2:1][C:2](N)=[NH:3])=[CH2:4]
bonds: broken C2–H5, N3–C4; formed C1–H5
reaction energy: -6.7 ± 0.6 kcal/mol
barrier: 75.0 ± 2.1 kcal/mol

reactant: COC[C:1]1=[CH:2]C([NH2:3])NC1
product: COC[C@@H:1]1CN[C@@H]2[C@H:2]1[NH:3]2
bonds: broken N3–H4; formed C1–H4, C2–N3
reaction energy: +12.2 ± 0.6 kcal/mol
barrier: 81.0 ± 0.6 kcal/mol

reactant: COC[C:1]1=[CH:2]C(N)[NH:3]C1
product: COC[C@@H:1]1C[N:3]2[C@@H](N)[C@@H:2]12
bonds: broken N3–H4; formed C1–H4, C2–N3
reaction energy: +32.0 ± 0.6 kcal/mol
barrier: 90.0 ± 2.1 kcal/mol

reactant: CC1=C(O)[CH2:1]C(C)C(=S)[CH:2]=C1
product: CC1=C[CH2:2]C(=S)C(C)[CH:1]=C1O
bonds: broken C1–H3; formed C2–H3
reaction energy: +5.1 ± 0.8 kcal/mol
barrier: 35.3 ± 0.8 kcal/mol

reactant: CC1C(=S)[CH:3]=[CH:4][C:1](C)=C(O)[CH2:2]1
product: C[C@@H]1C(=S)[C@H:3]2[C@@:1](C)(C(O)=[CH:2]1)[CH2:4]2
bonds: broken C2–H5; formed C1–C3, C4–H5
reaction energy: +8.4 ± 0.8 kcal/mol
barrier: 66.1 ± 2.2 kcal/mol

reactant: CC1=[C:1]([OH:2])[CH2:3]C(C)C(=S)C=C1
product: CC(/C=C\C(=S)C(C)[CH3:3])=[C:1]=[O:2]
bonds: broken C1–C3, O2–H4; formed C3–H4
reaction energy: +19.2 ± 0.8 kcal/mol
barrier: 86.7 ± 0.8 kcal/mol

reactant: C/[C:1](F)=C\[CH2:2][CH2:3][CH2:4]N
product: C[CH:1](F)C=[CH2:2].N[CH:4]=[CH2:3]
bonds: broken C2–C3, C4–H5; formed C1–H5
reaction energy: +22.2 ± 0.6 kcal/mol
barrier: 59.9 ± 0.6 kcal/mol

reactant: C/[C:1]([F:2])=[CH:3]\CCCN
product: C[C:1]#[C:3]CCCN.[FH:2]
bonds: broken C1–F2, C3–H4; formed F2–H4
reaction energy: +24.8 ± 0.6 kcal/mol
barrier: 74.0 ± 0.6 kcal/mol

reactant: C/C(F)=C\C[CH2:1][CH2:2][NH2:3]
product: C/C(F)=C\C[CH:1]=[CH2:2].[NH3:3]
bonds: broken C1–H4, C2–N3; formed N3–H4
reaction energy: +15.8 ± 0.6 kcal/mol
barrier: 74.7 ± 0.6 kcal/mol

reactant: NC[CH2:3][CH2:2]/C=C(/F)[CH3:1]
product: FC(C=[CH2:2])=[CH2:1].NC[CH3:3]
bonds: broken C1–H4, C2–C3; formed C3–H4
reaction energy: +23.3 ± 0.6 kcal/mol
barrier: 80.7 ± 2.1 kcal/mol

reactant: CC(C[SH:3])SCl.c1c[c:2](=[O:1])[nH]s1
product: C[C@H](C[S:3][C@:2]1([OH:1])C=CSN1)SCl
bonds: broken S3–H4; formed O1–H4, C2–S3
reaction energy: +9.1 ± 0.8 kcal/mol
barrier: 29.6 ± 0.8 kcal/mol

reactant: Br/C(=C/[OH:2])N=[NH:1]
product: Br/C(C=[O:2])=N/[NH2:1]
bonds: broken O2–H3; formed N1–H3
reaction energy: -10.6 ± 0.4 kcal/mol
barrier: 2.5 ± 0.4 kcal/mol

reactant: O/[CH:2]=C(/Br)N=[NH:1]
product: O[CH:2]1C(Br)=N[NH:1]1
bonds: formed N1–C2
reaction energy: +8.2 ± 0.4 kcal/mol
barrier: 50.0 ± 0.4 kcal/mol

reactant: N=N/C(Br)=[CH:1]\[OH:2]
product: N=[N+]=C(Br)[CH2:1][O-:2]
bonds: broken O2–H3; formed C1–H3
reaction energy: +66.5 ± 2.0 kcal/mol
barrier: 75.7 ± 0.4 kcal/mol